Lowest calculated barriers found (electronic energies, gas phase; relative to separate molecules; products apart, ions in contact; closed-shell steps only)

C=CC(C)(F)N=C=C(C)NC
1. C=CC(C)(F)/N=C/C(C)=N/C; ΔE = -19.1 ± 0.8 kcal/mol   activation energy 45.3 ± 0.8 kcal/mol  ([1,3] hydrogen shift)
2. C=C=C(C)F.CNC(C)C#N; ΔE = 12.1 ± 0.8 kcal/mol   activation energy 52.9 ± 0.8 kcal/mol
3. C=CC(C)(F)/N=[C-]/C(=C)[NH2+]C; ΔE = 56.0 ± 0.8 kcal/mol   activation energy 71.3 ± 0.8 kcal/mol  ([1,3] hydrogen shift)
4. C=C[C@@](C)(F)N1[C][C@H](C)NC1; ΔE = 7.2 ± 0.8 kcal/mol   activation energy 74.7 ± 0.8 kcal/mol

---

CC(O)(Cl)C(N)=O
1. CC(=O)C([NH3+])=O.[Cl-]; ΔE = 25.0 ± 0.5 kcal/mol   activation energy 33.6 ± 0.5 kcal/mol  (loss of chloride)
2. C=C(O)C(N)=O.Cl; ΔE = 17.3 ± 0.5 kcal/mol   activation energy 41.7 ± 0.5 kcal/mol  (loss of hydrogen chloride)
3. CC(O)(Cl)C(=N)O; ΔE = 15.2 ± 0.5 kcal/mol   activation energy 49.9 ± 0.5 kcal/mol  ([1,3] hydrogen shift)
4. CC(O)Cl.N=C=O; ΔE = 18.4 ± 0.5 kcal/mol   activation energy 91.3 ± 0.5 kcal/mol  (loss of isocyanic acid)

---

O/N=C/COc1ccccc1
1. C=CN(O)C1C=CC=CC1=O; ΔE = 24.2 ± 0.8 kcal/mol   activation energy 48.6 ± 0.8 kcal/mol  ([3,3] sigmatropic shift)
2. N#CCOc1ccccc1.O; ΔE = -28.3 ± 0.8 kcal/mol   activation energy 61.9 ± 0.8 kcal/mol  (loss of water)

---

CC(C)C/C=N/O
1. CC(C)C/C=[NH+]/[O-]; ΔE = 12.1 ± 0.5 kcal/mol   activation energy 57.6 ± 0.5 kcal/mol  ([1,2] hydrogen shift)
2. CC(C)CC#N.O; ΔE = -33.3 ± 0.5 kcal/mol   activation energy 60.2 ± 0.5 kcal/mol  (loss of water)
3. CC(C)CC#[N+][O-].[H][H]; ΔE = 41.4 ± 0.5 kcal/mol   activation energy 68.8 ± 0.5 kcal/mol  (loss of hydrogen)
4. CC(C)/C=C/NO; ΔE = 13.6 ± 0.5 kcal/mol   activation energy 69.7 ± 0.5 kcal/mol  ([1,3] hydrogen shift)
5. CC(C)CCN=O; ΔE = 16.3 ± 0.5 kcal/mol   activation energy 77.0 ± 0.5 kcal/mol  ([1,3] hydrogen shift)

---

CP(C)/C(CC#N)=N/O
1. CP(C)N=C=CC#N.O; ΔE = -14.8 ± 0.7 kcal/mol   activation energy 54.7 ± 0.6 kcal/mol  (loss of water)
2. CP(C)C1=NOC(=N)C1; ΔE = -5.7 ± 0.6 kcal/mol   activation energy 61.4 ± 0.7 kcal/mol
3. CP(C)N(O)[C]CC#N; ΔE = 36.4 ± 0.6 kcal/mol   activation energy 64.6 ± 0.6 kcal/mol  ([1,2] shift of a group)
4. CP(C)C(CC#N)N=O; ΔE = 16.2 ± 0.6 kcal/mol   activation energy 83.4 ± 0.7 kcal/mol  ([1,3] hydrogen shift)

---

COc1ccc(C/C(CN)=N\O)cc1
1. COC1=CCC2=CC1NC/C(=N/O)C2; ΔE = 51.4 ± 1.0 kcal/mol   activation energy 83.7 ± 1.0 kcal/mol
2. C=O.NC/C(Cc1ccccc1)=N/O; ΔE = 12.8 ± 1.0 kcal/mol   activation energy 109.1 ± 1.0 kcal/mol  (loss of formaldehyde)

---

CC1(C)CN1N(S)CC#N
1. CC1(C)C[NH+]1N([S-])CC#N; ΔE = 19.9 ± 0.7 kcal/mol   activation energy 31.6 ± 0.7 kcal/mol  ([1,3] hydrogen shift)
2. C=C=N.CC1(C)CN1N=S; ΔE = 39.7 ± 0.7 kcal/mol   activation energy 53.0 ± 0.7 kcal/mol
3. C=C(C)CNN(S)CC#N; ΔE = -5.9 ± 0.7 kcal/mol   activation energy 55.2 ± 0.7 kcal/mol
4. CC1(C)CN1.N#C/C=N\S; ΔE = -3.6 ± 0.7 kcal/mol   activation energy 59.7 ± 0.7 kcal/mol

---

CCOC1=CP1.C[C@@H]1C[C@H](N)O1
1. CCOC(=P)C[C@@]1(C)C[C@H](N)O1; ΔE = -47.7 ± 0.8 kcal/mol   activation energy 42.8 ± 2.2 kcal/mol

---

C#CC(C)(C)C(C)COCC
1. C=C=C(C)C.C=CCOCC; ΔE = 23.1 ± 0.5 kcal/mol   activation energy 61.3 ± 0.5 kcal/mol
2. C#CC(C)(C)C(C)C.CC=O; ΔE = 2.6 ± 0.4 kcal/mol   activation energy 87.6 ± 2.0 kcal/mol  (loss of acetaldehyde)
3. CCOCC(C)C1=CC1(C)C; ΔE = 14.4 ± 0.5 kcal/mol   activation energy 88.1 ± 2.0 kcal/mol
4. C#C.CCOCC(C)=C(C)C; ΔE = 26.6 ± 0.5 kcal/mol   activation energy 102.4 ± 0.4 kcal/mol  (loss of acetylene)

---

CC(C)(C)C/C(=N\O)S(C)(=O)=O
1. C=C(C)C.C=C(NO)S(C)(=O)=O; ΔE = 34.5 ± 0.8 kcal/mol   activation energy 62.8 ± 0.8 kcal/mol
2. C=S(=O)(O)/C(CC(C)(C)C)=N/O; ΔE = 46.2 ± 0.8 kcal/mol   activation energy 65.1 ± 0.8 kcal/mol  ([1,3] hydrogen shift)
3. CC(C)(C)C1N=C1S(C)(=O)=O.O; ΔE = 11.7 ± 0.9 kcal/mol   activation energy 73.0 ± 0.9 kcal/mol  (loss of water)

---

O=C(O)CC/C(CC(=O)O)=N/O
1. O.O=C=C/C(CCC(=O)O)=N\O; ΔE = 31.1 ± 0.8 kcal/mol   activation energy 77.2 ± 0.8 kcal/mol  (loss of water)
2. CC/C(CC(=O)O)=N/O.O=C=O; ΔE = -4.4 ± 0.8 kcal/mol   activation energy 77.5 ± 0.8 kcal/mol  (loss of carbon dioxide)
3. C=C(CCC(=O)O)N=O.O=CO; ΔE = 43.4 ± 0.8 kcal/mol   activation energy 79.2 ± 0.8 kcal/mol  (loss of formic acid)
4. C=C(O)O.O=C(O)CC=C=NO; ΔE = 68.8 ± 0.8 kcal/mol   activation energy 83.2 ± 0.8 kcal/mol

---

C[C@@H]1NN[C@](C)(C=N)O[C@H]1C
1. CC1=NN[C@@H](C)[C@H](C)O1.[CH]N; ΔE = 44.8 ± 0.8 kcal/mol   activation energy 57.2 ± 0.8 kcal/mol
2. C/C(C=N)=N\N[C@@H](C)[C@H](C)O; ΔE = -1.7 ± 0.8 kcal/mol   activation energy 58.7 ± 0.8 kcal/mol
3. C=C(C=N)O[C@@H](C)[C@H](C)NN; ΔE = 19.2 ± 0.8 kcal/mol   activation energy 74.6 ± 0.8 kcal/mol